Lowest calculated barriers found (gas phase, no zero-point energy; reactants and products apart; closed-shell steps only; from a machine-learned potential)

Start: CS(=O)/C=C/C=O.c1cc[nH]c1
  C[S+]1[CH-]C(C=O)C2NC=CC2O1   Ea = 38 ± 1 kcal/mol, ΔE = 23 ± 1 kcal/mol
  C[S+](O)[CH-]C(C=O)c1ccc[nH]1   Ea = 40 ± 1 kcal/mol, ΔE = 0 ± 1 kcal/mol
  C[S+](O)[CH-]C(C=O)c1cc[nH]c1   Ea = 45 ± 1 kcal/mol, ΔE = 1 ± 1 kcal/mol
  CS(=O)C(C=C=O)C1C=CNC1   Ea = 53 ± 1 kcal/mol, ΔE = -1 ± 1 kcal/mol

Start: F.O=C/C=C/C1CO1
  O/C=C\[C@H](F)[C@H]1CO1   Ea = 22 ± 1 kcal/mol, ΔE = -2 ± 1 kcal/mol
  O=CC[C@H](F)[C@H]1CO1   Ea = 48 ± 1 kcal/mol, ΔE = -8 ± 1 kcal/mol
  O=C[C@H](F)C[C@@H]1CO1   Ea = 55 ± 1 kcal/mol, ΔE = -8 ± 1 kcal/mol
  O=C[C@H](F)C[C@H]1CO1   Ea = 55 ± 1 kcal/mol, ΔE = -8 ± 1 kcal/mol

Start: C=CC(=C)OC.NCC1CO1
  CO/C(C)=C/C[C@H](N)[C@H]1CO1   Ea = 55 ± 2 kcal/mol, ΔE = -24 ± 1 kcal/mol
  COC1=CCC(CN)OCC1   Ea = 74 ± 1 kcal/mol, ΔE = -42 ± 1 kcal/mol

Start: C1=CCC=C1.CC(C)CN
  CC(C)CNC1CC=CC1   Ea = 48 ± 1 kcal/mol, ΔE = -14 ± 1 kcal/mol
  CC(C)[C@H](N)[C@H]1C=CCC1   Ea = 49 ± 2 kcal/mol, ΔE = -20 ± 1 kcal/mol
  C[C@H](CN)C[C@H]1C=CCC1   Ea = 61 ± 1 kcal/mol, ΔE = -17 ± 1 kcal/mol

Start: F.Nc1ccc(/C=C/C=O)cc1
  Nc1ccc(/C=C/C(O)F)cc1   Ea = 32 ± 1 kcal/mol, ΔE = -5 ± 1 kcal/mol
  Nc1ccc(CC(F)C=O)cc1   Ea = 58 ± 1 kcal/mol, ΔE = -4 ± 1 kcal/mol
  NC1=CC=C(/C=C/C=O)C(F)C1   Ea = 59 ± 1 kcal/mol, ΔE = 18 ± 1 kcal/mol
  NC1=CC/C(=C\C(F)C=O)C=C1   Ea = 69 ± 1 kcal/mol, ΔE = 27 ± 1 kcal/mol

Start: O=C(O)CN(O)CCO
  OCCN1CC(O)(O)O1   Ea = 56 ± 1 kcal/mol, ΔE = 24 ± 1 kcal/mol
  C=C(O)O.O=NCCO   Ea = 57 ± 1 kcal/mol, ΔE = 50 ± 1 kcal/mol
  O.O=C1CN(CCO)O1   Ea = 59 ± 1 kcal/mol, ΔE = 21 ± 1 kcal/mol
  O.O=C(O)/C=N/CCO   Ea = 59 ± 1 kcal/mol, ΔE = -19 ± 1 kcal/mol
  O.O=C(O)C/N=C/CO   Ea = 65 ± 1 kcal/mol, ΔE = -22 ± 1 kcal/mol
  OCCN(O)C=C(O)O   Ea = 75 ± 1 kcal/mol, ΔE = 26 ± 1 kcal/mol
  O=C(O)C(O)NCCO   Ea = 91 ± 1 kcal/mol, ΔE = -33 ± 1 kcal/mol

Start: C=CO.O=C/C=C\c1ccncc1
  O=CCC(CC=O)c1ccncc1   Ea = 24 ± 1 kcal/mol, ΔE = -30 ± 1 kcal/mol

Start: C=COC.NCC(F)F
  COC(C)NCC(F)F   Ea = 55 ± 1 kcal/mol, ΔE = -21 ± 1 kcal/mol
  COCCNCC(F)F   Ea = 61 ± 1 kcal/mol, ΔE = -14 ± 1 kcal/mol
  CO[C@H](F)C[C@@H](F)CN   Ea = 80 ± 1 kcal/mol, ΔE = -25 ± 1 kcal/mol
  COC(N)CCC(F)F   Ea = 87 ± 1 kcal/mol, ΔE = -27 ± 1 kcal/mol

Start: N/C=C\C=O.NO
  N/C=C\C(O)NO   Ea = 39 ± 1 kcal/mol, ΔE = -4 ± 1 kcal/mol
  NC(CC=O)NO   Ea = 54 ± 1 kcal/mol, ΔE = -9 ± 1 kcal/mol

Start: N#Cc1ccc(CN)cc1.O=CO
  N=C(OC=O)c1ccc(CN)cc1   Ea = 23 ± 1 kcal/mol, ΔE = -1 ± 1 kcal/mol
  N#C[C@H]1C=CC(CN)=C[C@@H]1OC=O   Ea = 56 ± 1 kcal/mol, ΔE = 22 ± 1 kcal/mol
  N#CC1=CC(C(=O)O)C(CN)=CC1   Ea = 60 ± 1 kcal/mol, ΔE = 6 ± 1 kcal/mol

Start: CCO.NCO
  CCO.O.[CH]N   Ea = 47 ± 1 kcal/mol, ΔE = 51 ± 1 kcal/mol
  CCOCN.O   Ea = 74 ± 1 kcal/mol, ΔE = -3 ± 1 kcal/mol
  CCNCO.O   Ea = 81 ± 1 kcal/mol, ΔE = -5 ± 1 kcal/mol

Start: CC1(C)[C@H]2CN2[C@@]1(F)C#N
  C=C(C)C1CN1C(F)=C=N   Ea = 61 ± 1 kcal/mol, ΔE = 32 ± 1 kcal/mol
  CC(C)=CC/N=C(/F)C#N   Ea = 62 ± 2 kcal/mol, ΔE = -18 ± 1 kcal/mol
  CC(C)(C(F)=C=N)C1C=N1   Ea = 74 ± 1 kcal/mol, ΔE = 34 ± 1 kcal/mol